Calculated reactions, lowest barriers found (electronic energies, gas phase; reactants and products apart; closed-shell steps only)

From C#[N+][O-].N#CCc1ccc(Cl)cc1

| product | reaction energy (kcal/mol) | barrier (kcal/mol) |
|---|---|---|
| Clc1ccc(Cc2ncno2)cc1 | -53.8 ± 0.9 | 14.3 ± 0.9 |
| N#CCC1=CC=C(Cl)[C@@H]2[C@H]1C=[N+]2[O-] | 10.9 ± 0.9 | 39.5 ± 2.2 |

From CC(N)(Cl)N1CCO1

| product | reaction energy (kcal/mol) | barrier (kcal/mol) |
|---|---|---|
| CC1(N)OCCN1Cl | -25.1 ± 0.6 | 33.4 ± 0.6 |
| C/C(N)=N/CCOCl | -7.3 ± 0.6 | 52.1 ± 2.1 |

From CB(S)C1(C)CC1=O

| product | reaction energy (kcal/mol) | barrier (kcal/mol) |
|---|---|---|
| CB(S)OC1=C(C)C1 | -1.0 ± 0.6 | 32.7 ± 0.6 |
| CB1SC(=O)C1(C)C | -29.6 ± 0.6 | 45.3 ± 0.7 |
| C=C(B(C)S)C(C)=O | -21.4 ± 0.6 | 47.9 ± 2.1 |
| C=C(C)B(C)S.[C-]#[O+] | -14.6 ± 0.6 | 50.0 ± 2.1 |

From C=C(c1ccc(C#N)cc1)C1CO1

| product | reaction energy (kcal/mol) | barrier (kcal/mol) |
|---|---|---|
| C=C(C(C)=O)c1ccc(C#N)cc1 | -29.0 ± 0.9 | 63.3 ± 2.2 |
| C/C(=C\C=O)c1ccc(C#N)cc1 | -25.6 ± 0.9 | 63.7 ± 2.2 |
| N#Cc1ccc(C2=C(CO)C2)cc1 | 15.0 ± 0.9 | 69.0 ± 0.9 |

From C=C(C(=O)O)C1CO1

| product | reaction energy (kcal/mol) | barrier (kcal/mol) |
|---|---|---|
| C=C(C(C)=O)C(=O)O | -26.4 ± 0.3 | 61.6 ± 2.0 |
| C/C(=C\C=O)C(=O)O | -23.8 ± 0.3 | 65.6 ± 2.0 |

From C[C@@H]1P[C@H]1[SiH2]S

| product | reaction energy (kcal/mol) | barrier (kcal/mol) |
|---|---|---|
| C/C=C/P[SiH2]S | 0.4 ± 0.4 | 47.2 ± 2.0 |
| CC1CP1.[SiH2]=S | 31.7 ± 0.4 | 51.1 ± 0.5 |
| C/C(P)=C/[SiH2]S | 7.2 ± 0.4 | 57.2 ± 2.1 |
| CC(P)/C=[SiH]\S | 28.3 ± 0.4 | 62.6 ± 2.0 |
| C=CC(P)[SiH2]S | 8.4 ± 0.4 | 64.3 ± 0.4 |
| C[C@H]1C[Si@H](S)P1 | -10.5 ± 0.4 | 79.1 ± 0.4 |

From C=C(C1CO1)N(C)C

| product | reaction energy (kcal/mol) | barrier (kcal/mol) |
|---|---|---|
| C=C(CC=O)N(C)C | -23.0 ± 0.6 | 53.2 ± 2.1 |
| C=C(C(C)=O)N(C)C | -27.0 ± 0.6 | 64.6 ± 2.1 |
| C/C(=C\C=O)N(C)C | -29.3 ± 0.6 | 66.6 ± 2.1 |

From C#CC1COC1.CON=C1C=C1

| product | reaction energy (kcal/mol) | barrier (kcal/mol) |
|---|---|---|
| CO/N=C1\CC1C=C=C1COC1 | -41.0 ± 0.8 | 22.8 ± 0.8 |
| CON(/C=C/C1COC1)C1=C=C1 | -17.2 ± 0.8 | 66.4 ± 0.8 |